Computed reactions, easiest found (gas phase, electronic energies; products apart)

Start: PC1CCO1

| product | reaction energy (kcal/mol) | barrier (kcal/mol) | kind |
|---|---|---|---|
| OCCC=P | -11.3 ± 0.3 | 45.1 ± 0.4 |  |
| C=CP.C=O | +9.2 ± 0.3 | 59.3 ± 2.1 | retro-[2+2] cycloaddition |
| C=C.O=CP | +7.2 ± 0.4 | 59.7 ± 2.0 | retro-[2+2] cycloaddition |
| OC/C=C/P | -11.0 ± 0.3 | 86.9 ± 0.4 |  |